Addition: 6 computed examples (electronic energies, gas phase; relative to separate molecules; closed-shell steps only; ±0.7 kcal/mol)

barrier, reaction energy in kcal/mol
Br.Cc1ccc(/C=C/N(C)C)cc1>>CC1=CC=C(/C=C/N(C)C)CC1Br  30  +7
CN(C)/C=C/c1cccs1.P>>CN(C)C(P)/C=C1\CC=CS1  37  +4
CNC.O=C=Cc1cccs1>>CNCC(C=O)c1cccs1  38  -25
C=CO.O=C=CC(F)F>>CC(O)OC#CC(F)F  39  +10
F.O=C=CC(F)F>>O/C(F)=C\C(F)F  42  -10
C=C=O.CS>>CC(=O)CS  62  -28